Isomers by computed energy, kJ/mol (electronic energies, gas phase; best shapes found; from a machine-learned potential)

C[C@@H](N)/C(=C(\N)O)[C@H](N)Cl  0
C[C@@H](N)/C(=C(\[NH3+])[O-])[C@H](N)Cl  76 ± 3
C[C@H]1N[C@@]1([C@H](N)O)[C@H](N)Cl  79 ± 3

---

C=C=C/N=C\PC=O  0
CC#CN1C2OCP21  51 ± 2
C=C=C=N/C=P\CO  61 ± 2
C=C=C=N/C=P/CO  62 ± 2
C=C=C=NC1OCP1  80 ± 2

---

CNC(=O)/C(F)=C(\C#N)C=O  0
C/N=C1/OC(=N)C(C=O)=C1F  49 ± 3
C/N=C(O)\C(F)=C(/C#N)C=O  68 ± 3
C=N/C(O)=C(/F)C(C#N)C=O  91 ± 3
C/N=C1/O[C@@]1(F)[C@@H](C#N)C=O  172 ± 3

---

NC(=S)CCF  0
CC(=N)SCF  54 ± 2
C=C(N)SCF  79 ± 2
C=C([NH-])[SH+]CF  334 ± 2

---

N#Cc1ccc([C@@H]2N[C@@H]2CF)cc1  0
N#Cc1ccc([CH-]/[NH+]=C/CF)cc1  62 ± 4
N#Cc1ccc([C-]2[NH2+]C2CF)cc1  194 ± 4

---

CC(C)C(F)C=N  0
CC(C)[C@@H]1N[C@H]1F  60 ± 2
CC(C)[C-]1[NH2+]C1F  267 ± 2